[1,2] hydrogen shift, calculated reaction energy (electronic energies, gas phase; closed-shell steps only; from a machine-learned potential, ±0.6 kcal/mol)

reaction energy in kcal/mol
- CN/C=C(\CN)N(C)N → CN[C]C(CN)N(C)N: 28.6
- C=C(NC)C(=O)CNO → C=C(NC)/C([O-])=C/[NH2+]O: 23.0
- C=C1C=NCC(F)O1 → C=C1[CH-][NH+]=CC(F)O1: 27.7
- CNC#C/N=C(/C=O)CO → C/N=C\C#[N+]/C(=C/[O-])CO: 1.4
- C[SiH2]/N=C/SC → C[SiH-]/[NH+]=C/SC: 40.6
- C[C@H]1CC=N[C@@H]1C → C[C-]1[NH+]=CCC1C: 37.4
- NC[C@]1(N)[C@H]2CC=N[C@H]21 → NC[C@]1(N)[C@H]2C[C]N[C@H]21: 34.3
- C[C@H]1CC=N[C@@H]1C → C[C@H]1C[C]N[C@@H]1C: 33.2
- CC[C@H]1CN2CP[C@@H](C2)S1 → CCC1C[NH+]2[CH-]C(PC2)S1: 54.6
- C[C@H]1CN2C[C@@H](CN1)C(Cl)=N2 → C[C@H]1CN2C[C@@H]([CH-][NH2+]1)C(Cl)=N2: 57.8